Computed activation energies (electronic energies, gas phase; relative to separate molecules; closed-shell steps only; machine-learned potential)

product, barrier (kcal/mol)

Reactions of C[C@]1(N)COCC[C@@H]1NN
CC1(N)COCCC1=N.N	76.8 ± 0.7  (loss of ammonia)
C=C1COCCC1NN.N	82.9 ± 0.7  (loss of ammonia)
CC[C@H](NN)[C@@](C)(N)C=O	94.0 ± 2.1
CCOCC(C)(N)/C=N/N	98.5 ± 0.7
CC(N)COCC/C=N\N	101.4 ± 0.8
CC(=N)COCCCNN	105.5 ± 0.7

Reactions of C/C=C(\Br)C(Cl)(Br)C(C)=S
C[C@H]1S[C@@](C)(Br)C(Cl)=C1Br	32.1 ± 2.1
C[C@H]1S[C@](C)(Cl)C(Br)=C1Br	32.3 ± 0.8
CC(=S)/C(Br)=C(/Br)C(C)Cl	42.8 ± 0.7  ([1,3] shift of a group)
C=C=S.CC/C(Br)=C(/Cl)Br	64.8 ± 0.7

Reactions of N=C1CON1.N=c1[c-][nH+]c(Br)no1
N=C(CO)Nc1nc(Br)noc1=N	24.3 ± 2.2

Reactions of CCN/C(OC)=C(/N)CBr
C=C(N)/C(=[NH+]/CC)OC.[Br-]	10.6 ± 0.7  (dissociation)
C=C.COC(=N)C(N)CBr	52.7 ± 0.7  (loss of ethylene)
C=C.CO/C(N)=C(\N)CBr	78.3 ± 0.7  (loss of ethylene)

Reactions of C=C[C@]1(NC)O[C@]1(Cl)Br
C=CC(Br)(NC)C(=O)Cl	6.5 ± 0.6

Reactions of CC1=CC(N)CCC1
C=C.C=C(C)/C=C/N	65.0 ± 0.6  (retro-[4+2] cycloaddition)
CC1=CC=CCC1.N	73.0 ± 0.6  (loss of ammonia)
C=C(C)CCCC=N	77.8 ± 2.1
C[C@H]1CCC[C@@H]2N[C@H]12	81.0 ± 0.6
C[C@]12CC[C@H]1[C@@H](N)C2	86.4 ± 2.1
C=CCC(C)/C=C/N	87.3 ± 0.6
CCC/C(C)=C\C=N	103.6 ± 0.6
CC#CC(N)CCC	112.8 ± 0.6

Reactions of NCCOCCS
[NH3+]C[CH-]OCCS	71.6 ± 0.5  ([1,3] hydrogen shift)
C=CN.OCCS	75.6 ± 0.5
OCCNCCS	77.5 ± 0.5
C=COCCN.S	80.2 ± 0.5  (loss of hydrogen sulfide)
C=N.COCCS	81.5 ± 2.1
C=S.COCCN	82.9 ± 0.5

Reactions of CP(C)C(C)(C)Br
Br.C=C(C)P(C)C	36.6 ± 0.5  (loss of hydrogen bromide)
CP(Br)C(C)(C)C	51.0 ± 0.6
CC(CBr)P(C)C	66.4 ± 0.5
C=PC.CC(C)Br	94.2 ± 0.5